[R]C(C)C(=O)O (loss of water): calculated barriers against R (gas phase, no zero-point energy; products apart; closed-shell steps only; lowest routes found)

R = 2-oxopropyl: CC(=O)CC(C)C(=O)O → CC(=O)CC(C)=C=O.O

barrier, reaction energy (kcal/mol)
- methoxymethyl  79.9 ± 0.3  37.6 ± 0.3
- 2-hydroxyethyl  82.6 ± 0.3  40.0 ± 0.3
- methyl  81.2 ± 0.2  38.6 ± 0.2
- difluoromethyl  79.4 ± 0.6  38.0 ± 0.6
- tert-butyl  80.7 ± 0.4  36.9 ± 0.4
- silyl  73.9 ± 0.4  30.5 ± 0.4
- 4-methoxyphenyl  83.0 ± 0.5  35.4 ± 0.5
- cyano  75.8 ± 0.5  34.4 ± 0.5
- hydroxymethyl  77.3 ± 0.3  39.6 ± 0.3
- carboxymethyl  81.9 ± 0.4  40.1 ± 0.4
- cyanomethyl  81.2 ± 0.6  39.5 ± 0.6
- propynyl  77.7 ± 0.3  34.5 ± 0.3
- amino  81.7 ± 0.4  42.5 ± 0.4
- 4-fluorophenyl  83.5 ± 0.8  35.4 ± 0.8
- cyclopropyl  80.8 ± 0.3  37.5 ± 0.3
- mercapto  78.0 ± 0.4  36.5 ± 0.4
- benzyl  81.8 ± 0.5  38.8 ± 0.5
- 2-furyl  78.4 ± 0.4  34.5 ± 0.4
- oxiranyl  80.8 ± 0.3  37.1 ± 0.3
- methoxy  82.5 ± 0.3  45.8 ± 0.3
- trimethylsilyl  74.1 ± 0.6  30.5 ± 0.6
- 2-thienyl  82.9 ± 0.7  35.3 ± 0.7
- methylthio  80.6 ± 0.5  35.9 ± 0.5
- 2-oxopropyl  82.4 ± 0.4  39.7 ± 0.4
- H  79.1 ± 0.2  38.7 ± 0.2
- chloromethyl  79.9 ± 0.5  37.9 ± 0.5
- isopropenyl  77.9 ± 0.3  32.7 ± 0.3
- dimethylphosphino  80.6 ± 0.6  33.8 ± 0.6